Easiest reactions found, calculated (electronic energies, gas phase; reactants and products apart; closed-shell steps only; machine-learned potential)

Start: C=C(C)OC1CP1CO

| product | reaction energy (kJ/mol) | barrier (kJ/mol) | kind |
|---|---|---|---|
| C=CP(CO)CC(C)=O | -96 ± 3 | 185 ± 3 |  |
| CC(C)=O.OCP1C=C1 | +85 ± 3 | 247 ± 3 | loss of acetone |
| C=C(C)OC1CP1.C=O | +88 ± 3 | 258 ± 3 | loss of formaldehyde |
| C=C(C)OC1CCP1O | -111 ± 3 | 283 ± 3 |  |
| C[C@@H]1COCP2C[C@H]2O1 | -2 ± 3 | 328 ± 3 |  |
| C#CC.OCP1CC1O | +147 ± 3 | 364 ± 3 |  |

* * *

Start: CN(N)C/N=C/S

| product | reaction energy (kJ/mol) | barrier (kJ/mol) | kind |
|---|---|---|---|
| CN(N)CNC=S | -46 ± 2 | 115 ± 2 | [1,3] hydrogen shift |
| CN1CNC(S)N1 | -20 ± 2 | 242 ± 2 |  |
| S.[C-]#[N+]CN(C)N | +84 ± 2 | 252 ± 2 | loss of hydrogen sulfide |

* * *

Start: O[C@@]12P[C@@H]1N=C2F

| product | reaction energy (kJ/mol) | barrier (kJ/mol) | kind |
|---|---|---|---|
| OC1=C(F)N2PC12 | +36 ± 2 | 97 ± 9 | [1,3] shift of a group |
| Oc1[pH]cnc1F | -147 ± 2 | 126 ± 9 | ring opening |
| O=C1C(F)=NC1P | -83 ± 2 | 170 ± 9 |  |
| OC1=[PH]=C(F)N=C1 | -157 ± 2 | 188 ± 2 |  |
| OC1=PCN=C1F | -201 ± 2 | 194 ± 2 |  |
| OC(=P)/C=N\[C]F | +48 ± 2 | 247 ± 2 |  |

* * *

Start: COC(OC)C(=O)NN

| product | reaction energy (kJ/mol) | barrier (kJ/mol) | kind |
|---|---|---|---|
| COC(OC)/C(O)=N\N | +58 ± 3 | 219 ± 3 | [1,3] hydrogen shift |
| COC(OC)=C(O)NN | +115 ± 3 | 307 ± 3 | [1,3] hydrogen shift |
| COC(OC)=C([O-])[NH2+]N | +198 ± 3 | 340 ± 3 | [1,3] hydrogen shift |
| C.C=O.NNC(=O)C=O | +71 ± 3 | 383 ± 3 |  |

* * *

Start: CN(C)OC=N.CNCCN=O

| product | reaction energy (kJ/mol) | barrier (kJ/mol) | kind |
|---|---|---|---|
| CN(C)OC(N)N(C)CCN=O | -41 ± 4 | 181 ± 4 | addition |
| CN(C)O.N=CCNCCN=O | +17 ± 4 | 352 ± 4 |  |

* * *

Start: C/C=C(/S)N=C=CCC

| product | reaction energy (kJ/mol) | barrier (kJ/mol) | kind |
|---|---|---|---|
| C=C/C(S)=N\C=C/CC | -34 ± 3 | 139 ± 3 | [1,5] hydrogen shift |
| CC/C=C\N=C1/SC1C | -29 ± 3 | 151 ± 3 |  |
| C/C=C(/[S-])[NH+]=C=CCC | +134 ± 3 | 169 ± 3 | [1,3] hydrogen shift |
| CCC#C/N=C(/S)CC | +14 ± 3 | 238 ± 3 | [1,5] hydrogen shift |

* * *

Start: C=C1CC(N)(F)C(Cl)=C1C

| product | reaction energy (kJ/mol) | barrier (kJ/mol) | kind |
|---|---|---|---|
| C=C1CC(=N)C(Cl)=C1C.F | +48 ± 3 | 157 ± 3 | loss of hydrogen fluoride |
| C=C1C=C(N)C(Cl)=C1C.F | +54 ± 3 | 163 ± 3 | loss of hydrogen fluoride |
| C=C(C)/C(C)=C(/Cl)C(=N)F | +87 ± 3 | 305 ± 3 |  |
| C=C1CC(F)=C(Cl)C1=C.N | +120 ± 3 | 331 ± 3 | loss of ammonia |
| CC1=C(CN)CC(F)=C1Cl | +64 ± 3 | 357 ± 3 | [1,5] shift of a group |
| C=C(CC(=N)F)/C(C)=C/Cl | +66 ± 3 | 358 ± 3 |  |
| CC1=C2CN[C@@](F)(C2)[C@H]1Cl | +248 ± 3 | 476 ± 3 |  |

* * *

Start: C/C=C1/CC(OC)P1

| product | reaction energy (kJ/mol) | barrier (kJ/mol) | kind |
|---|---|---|---|
| C/C=C1/CC=P1.CO | +62 ± 2 | 209 ± 2 | loss of methanol |
| CCC1=PC(OC)C1 | -11 ± 2 | 232 ± 2 |  |
| C/C=C1/C=CP1.CO | +68 ± 2 | 292 ± 2 | loss of methanol |
| C/C=C(/CC=O)PC | -80 ± 2 | 295 ± 9 |  |